Calculated reactions and barriers (electronic energies, gas phase; relative to separate molecules; products apart, ions in contact; closed-shell steps only)

CC(OC/[O+]=[C:1](/C)O)=[O:2]>>CC1=[O+:2][C:1](C)(O)OCO1
formed C1-O2
barrier 45 ± 2 kJ/mol; ΔE = 36 ± 2 kJ/mol

C/C(O)=[O+]/COC([CH3:1])=[O:2]>>C/C(O)=[O+]/COC(=[CH2:1])[OH:2]
broken C1-H3; formed O2-H3
barrier 381 ± 2 kJ/mol; ΔE = 142 ± 2 kJ/mol

C/C(O)=[O+]/C[O:1][C:2](=O)[CH3:3]>>C/C(O)=[O+]/C[O:1][CH3:3].[O+]#[C-:2]
broken O1-C2, C2-C3; formed O1-C3
barrier 396 ± 2 kJ/mol; ΔE = 119 ± 2 kJ/mol

C=CC[C@@H:3]1[C@@H:1](c2ccc(N)c[cH:4]2)[NH:2]1>>C=CC[C:3](/[CH:1]=C1/C=CC(N)=C[CH2:4]1)=[NH:2]
broken C1-N2, C3-H5; formed C4-H5
barrier 336 ± 9 kJ/mol; ΔE = 42 ± 4 kJ/mol

C1C[N:3]=[C:2]([Br:1])O1.CC1=[CH:4][N:5]1[SiH3:6]>>CC1=[N:5][CH:4]1[C:2]1=[N+:3]([SiH3:6])CCO1.[Br-:1]
broken Br1-C2, N5-Si6; formed C2-C4, N3-Si6
barrier 49 ± 3 kJ/mol; ΔE = -274 ± 4 kJ/mol

Br[C:1]1=N[CH2:2]CO1.C[C:3]1=[CH:4]N1[SiH3]>>C[C@:3]1([C@@:1]2(Br)N=[CH:2]CO2)N([SiH3])[CH2:4]1
broken C2-H5; formed C1-C3, H5-C4
barrier 108 ± 3 kJ/mol; ΔE = -287 ± 3 kJ/mol

C=[C:1]=C=[C:2](CC)[CH2:3]C=[CH2:4]>>C=[C:1](C#[C:2]CC)[CH2:4]C=[CH2:3]
broken C2-C3; formed C1-C4
barrier 124 ± 2 kJ/mol; ΔE = -38 ± 2 kJ/mol

C=[C:1]=C=[C:2](CC)[CH2:3][CH:4]=C>>C=[C:4]=[CH2:3].C=[CH:1]C#[C:2]CC
broken C2-C3, C4-H5; formed C1-H5
barrier 273 ± 2 kJ/mol; ΔE = 114 ± 2 kJ/mol

CC1=[N:1]C[CH:2]=C[NH:3][CH2:4]1>>CC([N:1]1C[CH:2]1C=[NH:3])=[CH2:4]
broken N3-C4; formed N1-C2
barrier 205 ± 3 kJ/mol; ΔE = 89 ± 2 kJ/mol

C[C:1]1=N[CH2:2][CH:3]=[CH:4]NC1>>C[C@@:1]12CN[C@@H:4]1[CH2:3][CH:2]=N2
broken C2-H5; formed C1-C4, C3-H5
barrier 262 ± 2 kJ/mol; ΔE = 0 ± 2 kJ/mol

C1=CNCC([CH3:1])=[N:2]C1>>C1=CNCC(=[CH2:1])[NH:2]C1
broken C1-H3; formed N2-H3
barrier 268 ± 2 kJ/mol; ΔE = 18 ± 2 kJ/mol

C[C:1]1=[N:2]C[CH:3]=C[NH:4]C1>>C[C@H:1]1C[N:4]=C[C@H:3]2C[N:2]12
broken N4-H5; formed C1-H5, N2-C3
barrier 297 ± 3 kJ/mol; ΔE = 41 ± 2 kJ/mol

C[C:1]1=[N:2]CC=C[NH:3]C1>>C[C:1]12C[N:3]1C=CC[NH:2]2
broken N3-H4; formed C1-N3, N2-H4
barrier 361 ± 2 kJ/mol; ΔE = 56 ± 3 kJ/mol

CO[CH2:1][CH2:2]/C=C(/C(C)(C)C)[CH3:3]>>CC(C)(C)C(C=[CH2:2])=[CH2:3].CO[CH3:1]
broken C1-C2, C3-H4; formed C1-H4
barrier 317 ± 9 kJ/mol; ΔE = 106 ± 2 kJ/mol

C/C(=C\C[CH2:3][O:2][CH3:1])C(C)(C)C>>C/C(=C\C[CH:3]=[O:2])C(C)(C)C.[CH4:1]
broken C1-O2, C3-H4; formed C1-H4
barrier 377 ± 9 kJ/mol; ΔE = -7 ± 2 kJ/mol